Computed reactant, transition state and product (gas phase, no zero-point energy; machine-learned potential, ±3 kJ/mol)

C=C[C@H]1C=N[C@@H](NC)/C1=C/S → CN[C@@H]1N=C[C@H]2C1=CS[C@@H]2C

23
reactant, positions in Å
C -0.6 -2.2 -2.8
C -0.7 -1.4 -1.7
C 0.4 -0.5 -1.2
C 0.0 1.0 -1.4
N 0.1 1.8 -0.5
C 0.5 1.0 0.7
N -0.3 1.2 1.9
C -0.3 2.6 2.4
C 0.5 -0.5 0.3
C 0.6 -1.5 1.2
S 0.6 -3.2 0.9
H -1.4 -2.8 -3.2
H 0.4 -2.2 -3.3
H -1.7 -1.4 -1.2
H 1.3 -0.8 -1.7
H -0.2 1.3 -2.4
H 1.5 1.3 1.0
H -1.3 1.0 1.7
H 0.8 2.8 2.7
H -0.9 2.7 3.3
H -0.6 3.3 1.6
H 0.6 -1.2 2.2
H 0.4 -3.2 -0.4

23
transition state, 243 kJ/mol above the reactant
C -0.4 -2.3 -2.6
C -0.6 -1.6 -1.5
C 0.4 -0.6 -1.0
C 0.0 0.9 -1.4
N 0.1 1.7 -0.5
C 0.5 1.0 0.8
N -0.2 1.4 2.0
C -0.2 2.8 2.3
C 0.5 -0.4 0.4
C 0.4 -1.5 1.2
S 0.2 -3.1 0.6
H -1.3 -2.9 -3.0
H 0.5 -2.2 -3.2
H -1.5 -1.6 -0.9
H 1.4 -0.8 -1.5
H -0.3 1.1 -2.4
H 1.5 1.4 0.9
H -1.2 1.0 1.8
H 0.8 3.1 2.6
H -0.8 2.9 3.2
H -0.6 3.4 1.5
H 0.4 -1.4 2.3
H -0.0 -2.9 -1.5

23
product, -66 kJ/mol relative to the reactant
C -0.3 -2.6 -2.4
C -0.5 -1.8 -1.1
C 0.4 -0.7 -0.9
C 0.1 0.7 -1.4
N 0.1 1.7 -0.5
C 0.6 1.1 0.8
N -0.2 1.5 2.0
C -0.0 2.9 2.2
C 0.5 -0.4 0.6
C 0.1 -1.4 1.3
S -0.3 -2.9 0.4
H -1.0 -3.4 -2.5
H -0.4 -2.0 -3.3
H -1.6 -1.4 -1.1
H 1.4 -0.9 -1.3
H -0.2 1.0 -2.4
H 1.6 1.4 0.9
H -1.1 1.3 1.8
H 1.0 3.2 2.4
H -0.6 3.2 3.1
H -0.4 3.6 1.4
H -0.0 -1.5 2.4
H 0.7 -3.0 -2.4

Changing bonds at start, saddle and product (Å; atoms numbered as listed): S11–H23 1.34, 2.13, 2.99; C1–H23 2.77, 1.30, 1.09; C2–S11 3.45, 2.67, 1.85


C=CSC(=C=O)C(C)CN=O → C=CS/C(=C/C)C(=O)ON=C ([3,3] sigmatropic shift)

20
reactant, positions in Å
C -1.1 -1.3 -3.1
C -0.3 -1.2 -2.1
S -0.5 -2.0 -0.6
C 0.3 -0.9 0.6
C 1.5 -1.3 0.9
O 2.6 -1.7 1.2
C -0.4 0.3 1.2
C 0.3 0.7 2.5
C -0.5 1.4 0.2
N 0.9 1.9 -0.1
O 1.2 1.8 -1.2
H -0.9 -0.9 -4.1
H -2.0 -1.9 -3.0
H 0.6 -0.6 -2.2
H -1.4 -0.0 1.5
H 0.3 -0.1 3.2
H 1.4 1.0 2.3
H -0.1 1.5 2.9
H -1.0 1.1 -0.7
H -1.0 2.2 0.7

20
transition state, 127 kJ/mol above the reactant
C -1.3 -1.3 -3.0
C -0.4 -1.1 -2.1
S -0.4 -2.0 -0.6
C 0.4 -0.9 0.6
C 1.7 -0.8 0.4
O 2.8 -1.2 0.4
C -0.4 0.0 1.3
C 0.2 0.5 2.6
C -0.3 1.6 0.1
N 1.0 1.8 0.2
O 1.7 0.9 -0.5
H -1.2 -0.8 -4.0
H -2.2 -1.9 -2.9
H 0.5 -0.5 -2.2
H -1.4 -0.1 1.3
H 0.1 -0.2 3.4
H 1.3 0.8 2.5
H -0.3 1.5 2.9
H -0.8 1.1 -0.8
H -0.9 2.4 0.6

20
product, -73 kJ/mol relative to the reactant
C -1.6 -1.4 -2.8
C -0.7 -1.4 -1.8
S -1.0 -1.9 -0.2
C 0.0 -0.8 0.8
C 1.3 -0.3 0.1
O 2.3 -0.9 0.0
C -0.2 -0.6 2.1
C 0.7 0.1 3.0
C -0.0 2.6 -1.0
N -0.1 1.5 -0.4
O 1.2 0.9 -0.5
H -1.4 -1.2 -3.8
H -2.7 -1.5 -2.5
H 0.4 -1.3 -2.1
H -1.0 -1.1 2.5
H 1.1 -0.5 3.8
H 1.6 0.5 2.4
H 0.2 1.0 3.4
H 0.9 3.0 -1.5
H -1.0 3.2 -1.0

Changing bonds at start, saddle and product (Å; atoms numbered as listed): C7–C9 1.54, 2.06, 4.50; C5–O11 3.78, 1.94, 1.37